Computed reactions and their energies (gas phase, electronic energies; reactants and products apart; closed-shell steps only; machine-learned potential, ±3 kJ/mol)

reactant: C=C(Cl)C(C)F.O=C1[C@H]2CS[C@@H]12
product: C/C(F)=C(\Cl)C[C@]1(O)[C@@H]2SC[C@@H]21
reaction energy: -124 kJ/mol

reactant: C=C(Cl)C(C)F.O=C1[C@H]2CS[C@@H]12
product: C/C(F)=C(\Cl)CO[C@H]1[C@H]2CS[C@H]21
reaction energy: -76 kJ/mol

* * *

reactant: CC/C(O)=C(/CC)CN
product: CCC(=O)C(CC)CN
reaction energy: -50 kJ/mol

reactant: CC/C(O)=C(/CC)CN
product: C.C=C(CN)C(=O)CC
reaction energy: 30 kJ/mol

reactant: CC/C(O)=C(/CC)CN
product: CC[C@@H](O)[C@@]1(CC)CN1
reaction energy: 45 kJ/mol

reactant: CC/C(O)=C(/CC)CN
product: CC=C=C(CC)CN.O
reaction energy: 112 kJ/mol

reactant: CC/C(O)=C(/CC)CN
product: CC.CCC(=C=O)CN
reaction energy: 74 kJ/mol

* * *

reactant: C#C[C@@H]1S[C@@H]1O.OCC1(O)C=C1
product: OC[C@@]1(O)C[C@H]1C=C=C1S[C@@H]1O
reaction energy: -177 kJ/mol

reactant: C#C[C@@H]1S[C@@H]1O.OCC1(O)C=C1
product: O[C@H]1S[C@H]1/C=C/OCC1(O)C=C1
reaction energy: -140 kJ/mol

* * *

reactant: C=CCC(=O)C#N
product: C=CCN=C=C=O
reaction energy: 195 kJ/mol

reactant: C=CCC(=O)C#N
product: N#CC1C=CCO1
reaction energy: 4 kJ/mol

reactant: C=CCC(=O)C#N
product: N=C1C=CCC1=O
reaction energy: -52 kJ/mol